Lowest calculated barriers found (gas phase, electronic energies; relative to separate molecules; products apart, ions in contact; closed-shell steps only; machine-learned potential)

Reactions of N=C(CCl)OCN

| product | barrier (kcal/mol) | reaction energy (kcal/mol) | kind |
|---|---|---|---|
| C=N.NC(=O)CCl | 26 ± 1 | 8 ± 1 |  |
| NCNC(=O)CCl | 39 ± 1 | -13 ± 1 | [1,3] shift of a group |
| N=C=CCl.NCO | 81 ± 1 | 45 ± 1 |  |
| N=C(Cl)COCN | 82 ± 1 | 14 ± 1 |  |
| NCO/C(N)=C\Cl | 89 ± 1 | 17 ± 1 | [1,3] hydrogen shift |
| N=COC(=N)CCl.[H][H] | 109 ± 1 | 33 ± 1 | loss of hydrogen |

Reactions of C[Si](C)(C)C(O)S

| product | barrier (kcal/mol) | reaction energy (kcal/mol) | kind |
|---|---|---|---|
| C[Si](C)(C)C=S.O | 42 ± 1 | 13 ± 1 | loss of water |
| C[Si](C)(C)C=O.S | 50 ± 1 | 19 ± 1 | loss of hydrogen sulfide |
| CC(O)[Si](C)(C)S | 61 ± 1 | -15 ± 1 |  |
| C.C[Si](C)(S)C=O | 67 ± 1 | 1 ± 1 | loss of methane |
| C.C[Si]1(C)OC1S | 69 ± 1 | 14 ± 1 | loss of methane |
| C[Si](C)(C)C(O)=S.[H][H] | 72 ± 1 | 18 ± 1 | loss of hydrogen |
| C[Si](C)(C)C(=O)S.[H][H] | 94 ± 1 | 18 ± 1 | loss of hydrogen |

Reactions of CC(F)C1C=C1.COCl

| product | barrier (kcal/mol) | reaction energy (kcal/mol) | kind |
|---|---|---|---|
| CO[C@H]1[C@@H](Cl)[C@@H]1[C@H](C)F | 32 ± 2 | -80 ± 1 |  |
| CO[C@H]1[C@H](Cl)[C@H]1[C@H](C)F | 43 ± 2 | -81 ± 1 |  |
| C[C@H](F)[C@H]1C=C[O+]1C.[Cl-] | 49 ± 1 | -19 ± 1 |  |
| CO[C@H](Cl)/C=C\[C@H](C)F | 49 ± 1 | -91 ± 1 |  |

Reactions of NC1CC1=C(N=O)N=O

| product | barrier (kcal/mol) | reaction energy (kcal/mol) | kind |
|---|---|---|---|
| C=C(C=N)/C(N=O)=N\O | 5 ± 1 | -38 ± 1 |  |
| NC1=C(/C(N=O)=N\O)C1 | 28 ± 1 | -16 ± 1 | [1,5] hydrogen shift |
| NC1C=C1/C(N=O)=N\O | 28 ± 1 | -6 ± 1 | [1,5] hydrogen shift |

Reactions of C=C(OC)PBr.C=C1PC1(C)C

| product | barrier (kcal/mol) | reaction energy (kcal/mol) | kind |
|---|---|---|---|
| CCC1(CC(=O)PBr)PC1(C)C | 79 ± 1 | -50 ± 1 |  |

Reactions of COC(=N)CC(=O)OC

| product | barrier (kcal/mol) | reaction energy (kcal/mol) | kind |
|---|---|---|---|
| C=C(O)OC.COC#N | 61 ± 1 | 53 ± 1 |  |
| COC(=O)/C=C(\N)OC | 61 ± 1 | 2 ± 1 | [1,3] hydrogen shift |
| CO.COC(=O)CC#N | 67 ± 1 | 16 ± 1 | loss of methanol |
| COC(=N)/C=C(\O)OC | 71 ± 1 | 20 ± 1 | [1,3] hydrogen shift |
| CO.COC(=N)C=C=O | 74 ± 1 | 38 ± 1 | loss of methanol |
| C=O.COC(=N)CC=O | 82 ± 1 | 36 ± 1 | loss of formaldehyde |
| COC1(O)COC(=N)C1 | 90 ± 1 | 10 ± 1 |  |
| COC#N.COC(C)=O | 107 ± 1 | 26 ± 1 |  |
| C=O.COC(=N)C[C]O | 111 ± 1 | 85 ± 1 | loss of formaldehyde |